Calculated relative energies of isomers, kJ/mol (gas phase, electronic energies; best shapes found; ±2 kJ/mol)

CC(=O)C(C)(C)N < C=C(O)C(C)(C)N < C=C(C)C(C)(N)O < CC1(C)NC1(C)O < C/C(O)=[NH+]\[C-](C)C
0, 39, 47, 84, 217